Calculated reaction path (gas phase, no zero-point energy; ±0.4 kcal/mol)

C=C1CNCP1 → C=C1C[NH2+]C[P-]1 (hydrogen shift)

Start (Å)
C 1.6 -0.4 -1.5
C 0.7 -0.1 -0.7
C -0.3 -1.0 -0.0
N -0.8 -0.4 1.2
C -1.1 1.0 0.8
P 0.4 1.6 -0.0
H 2.3 0.4 -2.0
H 1.8 -1.4 -1.9
H 0.2 -2.0 0.2
H -1.1 -1.2 -0.8
H -1.6 -0.9 1.5
H -1.3 1.6 1.7
H -2.0 1.1 0.1
H 1.2 1.5 1.1

Saddle point (Å), 43.0 kcal/mol above the start
C 1.5 -0.3 -1.8
C 0.7 0.1 -0.7
C -0.1 -1.0 0.0
N -0.6 -0.2 1.2
C -1.1 1.1 0.7
P 0.6 1.7 0.1
H 2.0 0.5 -2.3
H 1.6 -1.3 -2.1
H 0.5 -1.8 0.4
H -1.0 -1.3 -0.5
H -1.2 -0.8 1.8
H -1.5 1.7 1.5
H -1.9 0.9 -0.0
H 0.5 0.4 1.5

Product (Å), 31.5 kcal/mol from the start
C 1.6 -0.3 -1.8
C 0.7 0.1 -0.8
C -0.1 -0.9 -0.0
N -0.6 -0.2 1.2
C -1.1 1.2 0.7
P 0.4 1.8 -0.1
H 2.1 0.4 -2.3
H 1.7 -1.3 -2.0
H 0.5 -1.8 0.2
H -1.0 -1.2 -0.6
H -1.3 -0.8 1.7
H -1.3 1.7 1.6
H -1.9 1.0 0.1
H 0.2 -0.0 1.8

Bond lengths, start to saddle to product (Å; atoms in order): P6–H14 1.41, 1.85, 2.70; N4–H14 2.79, 1.27, 1.02